Isomers by computed energy, kJ/mol (electronic energies, gas phase; best shapes found; ±3 kJ/mol)

C=C(C)/C(C#CC(C)Cl)=C/F < CC1=C(C#C[C@@H](C)Cl)[C@@H](F)C1 < C=C(C)C(=C=C1CC1Cl)CF
0, 13, 82